Easiest reactions found, calculated (gas phase, no zero-point energy; products apart; ±0.5 kcal/mol)

From N#CSC1=CCC1

| product | reaction energy (kcal/mol) | barrier (kcal/mol) |
|---|---|---|
| C=CC(=C)SC#N | -8.7 | 34.1 |
| C#N.S=C1C=CC1 | +18.7 | 72.4 |
| [C-]#[N+]C1=CCCS1 | -6.5 | 100.2 |